Calculated barriers (gas phase, electronic energies; closed-shell steps only; machine-learned potential, ±0.5 kcal/mol)

CCC(C)(CC)/N=[C:1](/[CH3:2])[F:3]>>CCC(C)(CC)N=[C:1]=[CH2:2].[FH:3]
broken C1–F3, C2–H4; formed F3–H4
barrier 47.7 kcal/mol

CC[C:1](CC)([CH3:2])/[N:3]=C(/C)F>>CC(F)=[NH:3].CC[C:1](CC)=[CH2:2]
broken C1–N3, C2–H4; formed N3–H4
barrier 72.8 kcal/mol

CCC(C)(CC)/N=[C:1](/[CH3:2])[F:3]>>CCC(C)(CC)[N+]#[C-:1].[CH3:2][F:3]
broken C1–C2, C1–F3; formed C2–F3
barrier 104.8 kcal/mol


C=C(C)[CH:1]([NH2:2])[CH2:3]P>>C=C(C)/[CH:1]=[CH:3]/P.[NH3:2]
broken C1–N2, C3–H4; formed N2–H4
barrier 63.5 kcal/mol

CC(=[CH2:1])[CH:2](CP)[NH2:3]>>C/C([CH2:1][NH2:3])=[CH:2]\CP
broken C2–N3; formed C1–N3
barrier 72.4 kcal/mol

C=C(C)[CH:1]([NH2:2])[CH2:3]P>>C=C(C)[CH:1]=[NH:2].P[CH3:3]
broken C1–C3, N2–H4; formed C3–H4
barrier 98.8 kcal/mol

C=[C:1](C)[CH:2](CP)[NH2:3]>>C=[CH:1]C.PC[CH:2]=[NH:3]
broken C1–C2, N3–H4; formed C1–H4
barrier 105.0 kcal/mol